Easiest reactions found, calculated (electronic energies, gas phase; products apart; closed-shell steps only; machine-learned potential)

product, barrier, reaction energy (kJ/mol)

Reactions of CN(N)C(O)(CN)CCl
CNN.NCC(=O)CCl	189 ± 3	80 ± 3
CN(N)/C(=C\Cl)CN.O	222 ± 3	97 ± 3
CN(N)C(=O)CCN.Cl	260 ± 3	-22 ± 3
CCl.CN(N)C(=O)CN	295 ± 3	10 ± 3
C=NC(O)(CN)CCl.N	296 ± 3	-34 ± 3

Reactions of C=C1CCN1C(F)F
FC(F)N=C1CCC1	245 ± 9	-22 ± 2
FC(F)N1C[C@@H]2C[C@@H]21	350 ± 3	61 ± 2
C=C1[CH-]C[NH+]1C(F)F	368 ± 2	256 ± 2
C#CCCNC(F)F	410 ± 2	33 ± 2

Reactions of C=C=NC(C)(CCC)SC
C=C(CCC)SC.CC#N	142 ± 3	-39 ± 3
C=C/N=C(\C)CCC.C=S	176 ± 3	77 ± 3
CS[C@@]1(C)C[C@@H](C)[C@@H]2CN21	273 ± 3	-29 ± 3

Reactions of CC=C=NC1CSC1
C1=CSC1.CCC#N	169 ± 2	-18 ± 2
C=CN=C=CC.C=S	257 ± 9	123 ± 2
C/C=C1\CSCC=N1	329 ± 2	-106 ± 2

Reactions of CCCCCCCCSC
C=CCCCCCC.CS	310 ± 3	97 ± 3

Reactions of CC#CC#CC1CCN1C
C=NCCC=C=CC#CC	171 ± 3	-27 ± 3
CC=C=C=C1[C@@H]2[C@H]1CN2C	369 ± 3	92 ± 3
CN1CC[C@@H]1[C@]12C3=C1[C@@]32C	398 ± 3	296 ± 3

Reactions of CNC(C)/C=C(/C)N
C.CN/C=C/C(C)=N	249 ± 2	51 ± 2
CNC(C)CC(C)=N	289 ± 2	-1 ± 2

Reactions of CN1COC(O)C1
CN(CO)CC=O	194 ± 2	29 ± 2
CN1C=COC1.O	287 ± 2	85 ± 2
CN(C=O)CCO	333 ± 2	-53 ± 2
CN(/C=C/O)CO	343 ± 2	59 ± 2
CN(C)COC=O	349 ± 2	-27 ± 2
C=NCC(O)OC	403 ± 2	43 ± 2

Reactions of CCC(C=O)C(CC)CC
C/C=C/CC.CC/C=C/O	238 ± 2	120 ± 2
CCC=C=O.CCCCC	331 ± 2	88 ± 2
CC.CCC(C=C=O)CC	346 ± 2	83 ± 2

Reactions of C=C[C@@H](Cl)[C@H](C=O)N(C)F
C=CC(Cl)/C(C=O)=N\C.F	185 ± 3	-147 ± 3
C=C[C@@H](Cl)[C@H](C=O)N=C.F	194 ± 3	-140 ± 3

Reactions of C/C(OC(C)C)=C(\N)O
C=CC.CC(=O)C(N)O	193 ± 3	30 ± 3
CC(C)OC(C)C(=N)O	251 ± 3	-52 ± 3
CC(=C=N)OC(C)C.O	285 ± 3	115 ± 3
C/C(O)=C(\N)O.C=CC	290 ± 3	77 ± 3
C=C=C(N)O.CC(C)O	329 ± 3	149 ± 3

Reactions of COC1(C)CC1=C=S
C=C(CC#CS)OC	130 ± 2	-9 ± 2
C=C(CC=C=S)OC	200 ± 2	-65 ± 2
CO/C(C)=C\C=C=S	291 ± 2	-75 ± 2
CC1=CC1=C=S.CO	302 ± 2	170 ± 2